Isomers, calculated energies in kcal/mol (electronic energies, gas phase; best shapes found; from a machine-learned potential)

isomer,energy
NCC#C/C=N/O,0.0
NCC#C/C=[NH+]\[O-],8.8 ± 0.5
C=C=C(CN)N=O,12.3 ± 0.5
NCC#CCN=O,17.6 ± 0.5

isomer,energy
C1=NCCC1,0.0
C/C=C/C=N,9.5 ± 0.3
C=C/C=C/N,11.8 ± 0.4
C=CCC=N,15.6 ± 0.3
CC1CC=N1,22.0 ± 0.3
C=C1CC1N,37.8 ± 0.3
C1N[C@H]2C[C@@H]12,40.1 ± 0.3

isomer,energy
NC[C@@H]1CO[C@@]2(C[SiH2]2)[C@@H]1S,0.0
NC[C@H](CO)[C@@H](S)C1=C[SiH2]1,6.8 ± 0.7
OC[C@H]1CN[C@H]2[SiH2][C@@H]2[C@@H]1S,12.1 ± 0.7
OC[C@H]1C[NH2+][C@]2(C[SiH2]2)[C@@H]1[S-],16.0 ± 0.7

isomer,energy
CCC(C)=N,0.0
C=C(N)CC,4.3 ± 0.3
C/C=C(\C)N,4.4 ± 0.3
C=C(C)NC,9.5 ± 0.3
CC1(N)CC1,14.7 ± 0.3